Loss of formaldehyde, calculated reaction energy and barrier (gas phase, no zero-point energy; products apart, ions in contact; closed-shell steps only; ±3 kJ/mol)

reaction energy, barrier in kJ/mol
C=C=C(COC=O)SCO → C=C=C(S)COC=O.C=O: 92, 239
CON(C)[Si@@H](N)[C@H](C)CO → C=O.CC[SiH](N)N(C)OC: 80, 373
N#CCC/[O+]=C/CCO → C=C=[N+]=CCCO.C=O: 120, 172
CC(C)=C(N)SCO → C=O.CC(C)C(N)=S: 19, 111
C=CC#CC(CC)(N=N)OC → C=CC#C/C(CC)=N\N.C=O: -4, 174
CC(C)(CN)C(O)CCO → C=O.CC(O)C(C)(C)CN: 84, 386
C[C@@](N)(Cl)[C@H](F)CO → C=O.CC(N)(Cl)CF: 93, 424
CC(S)(OCO)C(=N)N → C=O.CC(O)(S)C(=N)N: 46, 206
C=C(CCN)CCO → C=C(C)CCN.C=O: 85, 195
O=C[B-]1(C(=S)Cl)CC[OH+]1 → C=O.S=C(Cl)B1CCO1: 20, 358
CCCP(OC)C(Br)NC → C=O.CCCPC(Br)NC: 131, 375
O=C1CC(CO)C(=O)N1 → C=O.O=C1CCC(=O)N1: 89, 399
C=C1CC(=S)OCN1 → C=O.N=C1CC(=S)C1: 170, 346
C=C=C(COC=O)SCO → C=CC(=S)COC=O.C=O: 30, 154
OCO[C@@H]1[C@@H]2CN12 → C=O.O[C@@H]1[C@@H]2CN12: 72, 210